Computed reactions and their energies (gas phase, no zero-point energy; ±0.5 kcal/mol)

Reactions of CC1=C=CC(=O)CCC1
1. CC1=CCCC2(O)C=C12; ΔE 25 kcal/mol
2. C[C@@]12C=CC(=O)C[C@H]1C2; ΔE 17 kcal/mol
3. CC1=C=C=C(O)CCC1; ΔE 30 kcal/mol
4. C#CC(=C)CCCC=O; ΔE 15 kcal/mol
5. C=CCC(C)=C=CC=O; ΔE 11 kcal/mol
6. C=C=C(C)CCC=C=O; ΔE 13 kcal/mol